Computed activation energies (gas phase, no zero-point energy; relative to separate molecules; closed-shell steps only)

Start: C1O[C@@H]2C[C@H]1N2.OCC=S

| product | barrier (kcal/mol) |
|---|---|
| OC[C@@H](S)[C@]12CO[C@H](C1)N2 | 63 ± 1 |


Start: CN(C(=O)P)C(C)(S)SC=S

| product | barrier (kcal/mol) |
|---|---|
| CC(=S)N(C)C(=O)P.S=CS | 25 ± 1 |
| CN(C(=O)P)[C@]1(C)S[C@H](S)S1 | 42 ± 1 |
| CC(=S)SC=S.CNC(=O)P | 44 ± 1 |
| CN(C(O)=P)C(C)(S)SC=S | 45 ± 1 |


Start: CC(C)=C(S)CCC=O

| product | barrier (kcal/mol) |
|---|---|
| CC1(C)C(=S)CCC1O | 31 ± 1 |
| CC(C)=C1CCC(O)S1 | 36 ± 1 |
| CC(C)C(=S)CCC=O | 49 ± 1 |
| CC1(C)OCCCC1=S | 50 ± 1 |
| CC1(C)C(S)=CCC1O | 57 ± 1 |
| CCC(SC=O)=C(C)C | 72 ± 1 |
| C[C@@H]1C[C@H]2CC[C@]1(S)O2 | 76 ± 1 |


Start: CN=C=C=NC#CO

| product | barrier (kcal/mol) |
|---|---|
| CN=C=C=[N+]=C=C[O-] | 55 ± 1 |
| CN=C=C1N=C=C1O | 58 ± 1 |


Start: O[C@@H]1CO[C@@H](Br)S1

| product | barrier (kcal/mol) |
|---|---|
| O=CCOC(S)Br | 50 ± 1 |
| OC([S-])C/[O+]=C\Br | 72 ± 2 |
| COC(Br)SC=O | 95 ± 1 |


Start: CC(Cl)NCCl.O=C(Br)C1CS1

| product | barrier (kcal/mol) |
|---|---|
| Br.C[C@@H](Cl)N(CCl)C(=O)[C@@H]1CS1 | 19 ± 1 |
| CC(Cl)N(CCl)SCCC(=O)Br | 55 ± 2 |


Start: C[C@@H](Br)C[C@H]1CO1

| product | barrier (kcal/mol) |
|---|---|
| Br.C/C=C/C1CO1 | 55 ± 1 |
| Br.C=CCC1CO1 | 55 ± 1 |
| CC(Br)/C=C/CO | 64 ± 1 |
| CC(Br)/C=C\CO | 66 ± 1 |
| C[C@@]1(Br)C[C@H]1CO | 76 ± 1 |


Start: CB(C)CCO.CC(P)=S

| product | barrier (kcal/mol) |
|---|---|
| C.CB(C)CCOC(P)=S | 77 ± 1 |


Start: CCC(CC)C(O)O

| product | barrier (kcal/mol) |
|---|---|
| CCC(C=O)CC.O | 48 ± 1 |
| CCC(=CO)CC.O | 70 ± 1 |
| CCCCC.O=CO | 83 ± 1 |


Start: [O-]C(F)C1=CCC1

| product | barrier (kcal/mol) |
|---|---|
| C=CC(=C)C([O-])F | 35 ± 1 |
| OC(F)C1=C[CH-]C1 | 54 ± 1 |


Start: CC1=CNC(C)N1

| product | barrier (kcal/mol) |
|---|---|
| C/C=[NH+]\[CH-]C(C)=N | 36 ± 1 |
| CC1=C[NH2+]C(C)[N-]1 | 58 ± 1 |
| C=CN/C(C)=C\N | 68 ± 1 |
| C/C=N\CC(C)=N | 69 ± 1 |
| C=CN/C=C(/C)N | 69 ± 1 |
| C/C=N\C(C)C=N | 71 ± 1 |
| C=CNC(C)C=N | 75 ± 1 |


Start: C=C=C(C=O)CNO

| product | barrier (kcal/mol) |
|---|---|
| C=C/C(=C/[O-])C[NH+]=O | 40 ± 1 |
| C=C/C(=C\[O-])C[NH+]=O | 43 ± 1 |
| C#C/C(=C\O)CNO | 46 ± 1 |
| C=C1ONC/C1=C/O | 49 ± 1 |
| C=C=C(C=N)C=O.O | 59 ± 1 |